Computed reactions, easiest found (gas phase, electronic energies; products apart)

product, reaction energy, barrier (kcal/mol)

Reactions of C=C[C@H]1O[C@@H]1[C@@](C)(N)O
C=C[C@H]1O[C@@H]1C(C)=O.N	+11 ± 1	43 ± 1  (loss of ammonia)
C/C=C\C(=O)C(C)(N)O	-26 ± 1	55 ± 1
C=C[C@H]1O[C@@H]1C(C)=N.O	+13 ± 1	57 ± 1  (loss of water)
C=CC(=O)CC(C)(N)O	-26 ± 1	64 ± 2

Reactions of C[C@H]1C[C@H](Cl)N=C1C=S
CC1=C(C=S)N=CC1.Cl	+13 ± 1	42 ± 1  (loss of hydrogen chloride)
CC1C=CN=C1C=S.Cl	+14 ± 1	51 ± 1  (loss of hydrogen chloride)
C=CCC(Cl)N=C=CS	+33 ± 1	55 ± 1
CC1CC(Cl)=N/C1=C\S	-4 ± 1	66 ± 1  ([1,5] hydrogen shift)
C[C@H]1C[C@H](Cl)NC1=C=S	+9 ± 1	69 ± 2  ([1,3] hydrogen shift)
C.S=CC1=CCC(Cl)=N1	+17 ± 1	83 ± 1  (loss of methane)
CCCC(Cl)N=C=C=S	+43 ± 2	94 ± 2

Reactions of C/C(S)=C(/NN)NCl
CC(=S)C(=N)NN.Cl	-24 ± 1	14 ± 1  (loss of hydrogen chloride)
CC(S)(Cl)C(=N)NN	-35 ± 1	15 ± 2  ([1,3] shift of a group)
C=C(S)C(=N)NN.Cl	-20 ± 1	18 ± 1  (loss of hydrogen chloride)

Reactions of C[C@]1(F)CC[C@@H]1C(F)=S
C=C(F)CC/C=C(/F)S	+11 ± 1	41 ± 1
C/C(F)=C/C/C=C(/F)S	+9 ± 1	55 ± 2
CC1(F)CCC1=C=S.F	+24 ± 1	65 ± 1  (loss of hydrogen fluoride)